Lowest calculated barriers found (gas phase, no zero-point energy; products apart; ±2 kJ/mol)

From C/N=C/O/N=C/O
1. C/N=C/ONC=O; barrier 170 kJ/mol, ΔE = -26 kJ/mol
2. C/N=C/ON=C=O.[H][H]; barrier 390 kJ/mol, ΔE = 129 kJ/mol